Computed reactant, transition state and product (gas phase, electronic energies; ±0.6 kcal/mol)

CCC/C(N)=C(\C)OC → CCCC(=N)C(C)OC

Start (Å)
C 2.043 -2.516 -1.419
C 1.496 -1.639 -0.303
C 0.757 -0.416 -0.848
C 0.207 0.473 0.225
N 1.169 1.228 0.921
C -1.095 0.619 0.514
C -2.272 -0.044 -0.121
O -1.421 1.461 1.577
C -1.698 2.784 1.140
H 2.573 -3.381 -1.024
H 1.236 -2.878 -2.057
H 2.736 -1.956 -2.048
H 0.813 -2.213 0.327
H 2.318 -1.322 0.343
H -0.042 -0.752 -1.506
H 1.445 0.171 -1.462
H 2.046 0.743 1.028
H 0.820 1.531 1.818
H -1.987 -0.692 -0.944
H -2.803 -0.643 0.620
H -2.976 0.698 -0.504
H -1.926 3.370 2.027
H -0.835 3.209 0.626
H -2.560 2.805 0.469

Saddle point (Å), 75 kcal/mol above the start
C 2.090 -2.299 -1.484
C 1.544 -1.481 -0.324
C 0.599 -0.379 -0.789
C 0.094 0.508 0.337
N 1.019 1.417 0.955
C -1.310 0.677 0.509
C -2.309 -0.401 0.262
O -1.808 1.664 1.286
C -1.404 2.992 0.939
H 2.746 -3.094 -1.135
H 1.280 -2.758 -2.050
H 2.660 -1.671 -2.169
H 1.008 -2.132 0.371
H 2.373 -1.045 0.240
H -0.233 -0.824 -1.334
H 1.117 0.276 -1.496
H 1.941 1.128 0.630
H 0.342 0.107 1.406
H -1.864 -1.292 -0.170
H -2.782 -0.677 1.207
H -3.101 -0.045 -0.399
H -1.741 3.628 1.752
H -0.321 3.053 0.838
H -1.899 3.287 0.014

Product (Å), +3 kcal/mol from the start
C 2.041 -2.488 -1.165
C 1.408 -1.519 -0.177
C 0.992 -0.216 -0.861
C 0.440 0.828 0.081
N 0.950 1.984 0.241
C -0.783 0.431 0.895
C -1.905 -0.105 0.007
O -1.219 1.429 1.785
C -1.869 2.538 1.192
H 2.346 -3.413 -0.679
H 1.340 -2.741 -1.961
H 2.922 -2.046 -1.629
H 0.540 -1.990 0.289
H 2.109 -1.293 0.628
H 0.251 -0.442 -1.633
H 1.857 0.212 -1.371
H 1.771 2.083 -0.357
H -0.462 -0.380 1.552
H -1.605 -1.037 -0.471
H -2.781 -0.306 0.620
H -2.177 0.602 -0.776
H -2.064 3.237 2.000
H -1.239 3.021 0.449
H -2.823 2.250 0.743

Bond lengths, start to saddle to product (Å; atoms in order): N5–H18 1.01, 1.54, 3.05; C6–H18 2.49, 1.96, 1.09


C[C@@H]1C[C@H]1[C@H](F)S → C[C@@H]1C[C@H]1C=S.F (loss of hydrogen fluoride)

Start (Å)
C -1.739 1.053 -0.901
C -0.895 0.018 -0.210
C -0.487 0.204 1.224
C 0.532 0.339 0.123
C 1.646 -0.646 -0.052
F 2.186 -0.467 -1.321
S 1.102 -2.356 0.150
H -2.799 0.856 -0.750
H -1.522 2.047 -0.508
H -1.542 1.065 -1.973
H -1.085 -1.006 -0.506
H -0.793 1.114 1.718
H -0.430 -0.671 1.852
H 0.856 1.346 -0.108
H 2.454 -0.460 0.652
H 2.325 -2.845 0.377

Saddle point (Å), 42 kcal/mol above the start
C -1.546 0.993 -1.043
C -0.835 -0.020 -0.189
C -0.670 0.202 1.266
C 0.536 0.338 0.333
C 1.576 -0.674 0.432
F 2.070 -1.023 -1.245
S 1.243 -2.356 0.748
H -2.619 0.812 -1.039
H -1.374 2.002 -0.670
H -1.195 0.947 -2.074
H -0.926 -1.056 -0.486
H -1.029 1.128 1.692
H -0.672 -0.659 1.917
H 0.885 1.342 0.141
H 2.559 -0.313 0.706
H 1.805 -2.072 -0.724

Product (Å), 0 kcal/mol from the start
C -1.921 1.339 -0.586
C -1.125 0.179 -0.060
C -0.664 0.147 1.341
C 0.361 0.392 0.237
C 1.308 -0.658 -0.103
F 3.920 -2.382 -1.097
S 1.036 -2.262 -0.007
H -2.983 1.185 -0.401
H -1.627 2.266 -0.093
H -1.776 1.462 -1.657
H -1.320 -0.788 -0.506
H -0.884 0.996 1.972
H -0.581 -0.812 1.831
H 0.725 1.403 0.130
H 2.279 -0.322 -0.459
H 3.060 -2.555 -0.774

Changing bonds at start, saddle and product (Å; atoms numbered as listed): C5–F6 1.39, 1.78, 3.28; S7–H16 1.34, 1.60, 2.18; F6–H16 2.93, 1.20, 0.93